[R]C(C)C#N: calculated barriers for 11 substituents R (gas phase, electronic energies; closed-shell steps only; lowest routes found; machine-learned potential)

R = phenyl: CC(C#N)c1ccccc1 → CC1(c2ccccc2)C=N1

R,barrier / kcal/mol,reaction energy / kcal/mol
formyl,76.2 ± 2.1,37.0 ± 0.4
4-fluorophenyl,77.1 ± 2.2,39.6 ± 0.8
phenyl,77.2 ± 2.1,39.9 ± 0.7
ethynyl,77.7 ± 2.0,38.6 ± 0.4
carboxy,80.1 ± 2.1,37.7 ± 0.5
bromo,84.9 ± 2.0,38.0 ± 0.4
cyclobutyl,86.9 ± 2.1,42.6 ± 0.6
propargyl,87.1 ± 2.1,41.9 ± 0.5
tert-butyl,87.4 ± 2.1,43.1 ± 0.6
hydroxymethyl,87.8 ± 2.0,41.6 ± 0.4
H,88.1 ± 2.0,44.7 ± 0.3